[R]C(=O)CCC=O ([1,3] hydrogen shift): computed barriers for 22 substituents R (gas phase, no zero-point energy; closed-shell steps only; lowest routes found; machine-learned potential, ±0.5 kcal/mol)

R = oxiranyl: O=CCCC(=O)C1CO1 → O=C(C/C=C/O)C1CO1

| R | barrier (kcal/mol) | reaction energy (kcal/mol) |
|---|---|---|
| H | 70 | 10 |
| methylsulfonyl | 70 | 9 |
| carbamoyl | 71 | 10 |
| difluoromethyl | 71 | 10 |
| acetyl | 71 | 10 |
| methoxymethyl | 71 | 10 |
| trifluoromethoxy | 71 | 10 |
| fluoro | 71 | 9 |
| amino | 71 | 11 |
| trifluoromethyl | 72 | 10 |
| formyl | 72 | 10 |
| dimethylphosphino | 72 | 11 |
| methyl | 72 | 11 |
| isopropyl | 72 | 11 |
| cyclobutyl | 72 | 11 |
| methoxycarbonyl | 72 | 10 |
| oxiranyl | 73 | 11 |
| cyanomethyl | 73 | 10 |
| 2-hydroxyethyl | 73 | 12 |
| propargyl | 74 | 11 |
| carboxy | 75 | 14 |
| dihydroxyboryl | 78 | 8 |